Computed reactions, easiest found (gas phase, electronic energies; reactants and products apart)

Reactions of C=C=N/C(=C(\C)S)C(C)S

| product | barrier (kcal/mol) | reaction energy (kcal/mol) |
|---|---|---|
| CC1=N/C(=C(\C)S)C(C)S1 | 35 ± 1 | -41 ± 1 |
| C=C1N/C(=C(\C)S)C(C)S1 | 42 ± 1 | -27 ± 1 |
| C=C1N=C([C@@H](C)S)[C@H](C)S1 | 56 ± 1 | -33 ± 1 |
| C=C/N=C(\C(C)=S)C(C)S | 63 ± 1 | -7 ± 1 |
| C.C=C=N/C(=C/S)C(C)=S | 69 ± 1 | 15 ± 1 |

* * *

Reactions of Br[C@@H]1OC2=C[C@@H]1C2

| product | barrier (kcal/mol) | reaction energy (kcal/mol) |
|---|---|---|
| Br[C@@H]1O[C][C@@H]2C[C@@H]21 | 5 ± 2 | -55 ± 2 |
| C=C1C=CC(Br)O1 | 6 ± 2 | -110 ± 2 |
| O=C1C[C@@H]2[C@H](Br)[C@H]12 | 17 ± 2 | -94 ± 2 |

* * *

Reactions of CC/N=C\ON.CN(C=O)C=O

| product | barrier (kcal/mol) | reaction energy (kcal/mol) |
|---|---|---|
| CC/N=C\ONC(O)N(C)C=O | 38 ± 1 | -1 ± 1 |

* * *

Reactions of C=C(O)C1(Cl)COCN=N1

| product | barrier (kcal/mol) | reaction energy (kcal/mol) |
|---|---|---|
| N#N.OC1=C(Cl)COCC1 | 31 ± 2 | -63 ± 1 |
| C=C(O)C1=NN=COC1.Cl | 44 ± 1 | -6 ± 1 |
| CC(=O)C1(Cl)COC=NN1 | 47 ± 2 | -29 ± 1 |
| C=C=O.ClC1=NNCOC1 | 51 ± 1 | 7 ± 1 |
| CC(=O)C1(Cl)COCN=N1 | 62 ± 1 | -11 ± 1 |
| C#CO.ClC1=NNCOC1 | 79 ± 1 | 41 ± 1 |

* * *

Reactions of CC=C=C(CC)OC

| product | barrier (kcal/mol) | reaction energy (kcal/mol) |
|---|---|---|
| C=O.CCC#CCC | 51 ± 1 | 12 ± 1 |
| C=CC#CCC.CO | 74 ± 1 | 18 ± 1 |

* * *

Reactions of C=C=C(C=C)C(=C)C

| product | barrier (kcal/mol) | reaction energy (kcal/mol) |
|---|---|---|
| C=CC1=C(C)CC1=C | 32 ± 1 | -10 ± 1 |

* * *

Reactions of CCC(=O)C(N)(O)C(C)C

| product | barrier (kcal/mol) | reaction energy (kcal/mol) |
|---|---|---|
| CCC(=O)C(=O)C(C)C.N | 40 ± 1 | 12 ± 1 |
| CCC(=O)C(=N)C(C)C.O | 59 ± 1 | 14 ± 1 |
| CC(C)C(N)=O.CCC=O | 72 ± 1 | 5 ± 1 |
| CCC(=O)C([NH3+])(O)[C-](C)C | 73 ± 1 | 64 ± 1 |
| CCC.CCC(=O)C(=N)O | 99 ± 1 | 13 ± 1 |

* * *

Reactions of C/C(O)=C(/Cl)C/C=C\O

| product | barrier (kcal/mol) | reaction energy (kcal/mol) |
|---|---|---|
| C=C(O)[C@@]1(Cl)C[C@H]1CO | 54 ± 1 | 15 ± 1 |
| C[C@@]1(O)OC=CC[C@H]1Cl | 56 ± 1 | -16 ± 1 |